Addition, calculated reaction energy (gas phase, no zero-point energy; relative to separate molecules; closed-shell steps only; ±0.8 kcal/mol)

reaction energy in kcal/mol
C=NC1=C(Br)C1.F[C@@H]1C[C@@H]1[SiH3] → C/N=C1/C[C@@]1(Br)[C@@H]1[C@@H](F)[C@H]1[SiH3]: -41
C=C=NB=O.CNC(O)CF → CNC(CF)O/C(C)=N\B=O: -37
CC(=C=S)C#N.CC(O)C(=O)F → CC(=C=N)C(=S)CC(O)C(=O)F: -8
CC1=NOC1=O.CO/N=C1/NS1 → CON(C1=NS1)C1(C)NOC1=O: -17
C#CN/C=C\C.C/C=C(/C)S → C#CNC(CC)S/C(C)=C\C: -20
C=C(C)NNC.CCC1=NC1Br → CC[C@@]1(C/C(C)=N\NC)N[C@@H]1Br: -35
OCOCC=S.SC1=CC1 → OCOC[C@@H](S)[C@H]1CC1=S: -45